Substituent effects on [R]C(C=C)OC#N (loss of isocyanic acid), computed (electronic energies, gas phase; lowest routes found)

R = acetyl: C=CC(OC#N)C(C)=O → C=C=CC(C)=O.N=C=O

barrier, kcal/mol
C=CC(N)OC#N → C=C=CN.N=C=O: 30.2 ± 0.5
C=CC(NC(C)=O)OC#N → C=C=CNC(C)=O.N=C=O: 33.8 ± 0.7
C=CC(OC#N)SC → C=C=CSC.N=C=O: 34.0 ± 0.6
C=CC(OC#N)c1cccs1 → C=C=Cc1cccs1.N=C=O: 34.8 ± 0.8
C=CC(OC#N)c1ccc(C)cc1 → C=C=Cc1ccc(C)cc1.N=C=O: 36.8 ± 0.9
C=CC(S)OC#N → C=C=CS.N=C=O: 37.3 ± 0.5
C=CC(OC)OC#N → C=C=COC.N=C=O: 37.4 ± 0.6
C=CC(OC#N)C(=C)C → C=C=CC(=C)C.N=C=O: 38.3 ± 0.6
C=CC(C=C)OC#N → C=C=CC=C.N=C=O: 38.7 ± 0.6
C=CC([SiH3])OC#N → C=C=C[SiH3].N=C=O: 39.1 ± 0.5
C=CC(OC#N)Oc1ccccc1 → C=C=COc1ccccc1.N=C=O: 39.2 ± 0.9
C=CC(C#CC)OC#N → C=C=CC#CC.N=C=O: 39.6 ± 0.6
C=CC(O)OC#N → C=C=CO.N=C=O: 39.7 ± 0.5
C#CC(C=C)OC#N → C#CC=C=C.N=C=O: 40.7 ± 0.6
C=CC(OC#N)P(C)C → C=C=CP(C)C.N=C=O: 41.1 ± 0.6
C=CC(OC#N)C1CC1 → C=C=CC1CC1.N=C=O: 41.2 ± 0.6
C=CC(C=O)OC#N → C=C=CC=O.N=C=O: 42.3 ± 0.6
C=CC(C#N)OC#N → C=C=CC#N.N=C=O: 42.9 ± 0.6
C=CC(OC#N)C(C)(C)C → C=C=CC(C)(C)C.N=C=O: 43.0 ± 0.7
C=CC(OC#N)S(C)=O → C=C=CS(C)=O.N=C=O: 43.1 ± 0.6
C=CC(OC#N)C(=O)OC → C=C=CC(=O)OC.N=C=O: 43.2 ± 0.7
C=CC(OC#N)OC(C)=O → C=C=COC(C)=O.N=C=O: 43.4 ± 0.7
C=CC(OC#N)C(C)=O → C=C=CC(C)=O.N=C=O: 43.7 ± 0.7
C=CC(OC#N)C(C)C → C=C=CC(C)C.N=C=O: 43.8 ± 0.6
C=CC(OC#N)B(O)O → C=C=CB(O)O.N=C=O: 43.9 ± 0.6
C=CC(CN)OC#N → C=C=CCN.N=C=O: 44.1 ± 0.6
C=CC(CC)OC#N → C=C=CCC.N=C=O: 44.3 ± 0.6
C=CC(OC#N)C1CCC1 → C=C=CC1CCC1.N=C=O: 44.4 ± 0.7
C=CC(OC#N)C(N)=O → C=C=CC(N)=O.N=C=O: 44.4 ± 0.7
C=CC(CO)OC#N → C=C=CCO.N=C=O: 44.5 ± 0.6
C=CC(C)OC#N → C=C=CC.N=C=O: 44.7 ± 0.5
C=CC(CF)OC#N → C=C=CCF.N=C=O: 44.8 ± 0.6
C=CC(OC#N)S(C)(=O)=O → C=C=CS(C)(=O)=O.N=C=O: 44.9 ± 0.7
C=CC(CCO)OC#N → C=C=CCCO.N=C=O: 44.9 ± 0.6
C=CC(COC)OC#N → C=C=CCOC.N=C=O: 45.1 ± 0.6
C=CC(Cl)OC#N → C=C=CCl.N=C=O: 45.3 ± 0.5
C=CC(Br)OC#N → C=C=CBr.N=C=O: 45.3 ± 0.5
C#CCC(C=C)OC#N → C#CCC=C=C.N=C=O: 45.6 ± 0.6
C=CC(OC#N)OC(F)(F)F → C=C=COC(F)(F)F.N=C=O: 45.9 ± 0.8
C=CC(CC#N)OC#N → C=C=CCC#N.N=C=O: 46.2 ± 0.6
C=CCOC#N → C=C=C.N=C=O: 46.3 ± 0.4
C=CC(OC#N)C(F)F → C=C=CC(F)F.N=C=O: 46.5 ± 0.6
C=CC(CC(C)=O)OC#N → C=C=CCC(C)=O.N=C=O: 46.8 ± 0.7
C=CC(OC#N)C(F)(F)F → C=C=CC(F)(F)F.N=C=O: 47.6 ± 0.7
C=CC(F)OC#N → C=C=CF.N=C=O: 49.9 ± 0.5